Lowest calculated barriers found (gas phase, electronic energies; products apart; ±0.6 kcal/mol)

C/C(N)=C/N=C(/C)O

| product | barrier (kcal/mol) | reaction energy (kcal/mol) |
|---|---|---|
| CC(=N)CNC(C)=O | 26.8 | -12.9 |
| CC(=O)/N=C\C(C)N | 36.1 | 2.8 |
| CC(=N)/C=N\C(C)O | 48.1 | 15.8 |

NC(N)=CC(N)CO

| product | barrier (kcal/mol) | reaction energy (kcal/mol) |
|---|---|---|
| [NH-]/C([NH3+])=C/C(N)CO | 53.1 | 36.0 |
| N=C(N)/C=C(/N)CO.[H][H] | 53.7 | 22.6 |
| [NH-]/C([NH3+])=C\C(N)CO | 55.5 | 44.8 |
| C=O.N/C=C/C(N)N | 60.8 | 27.2 |
| CO.N=C(N)/C=C/N | 63.4 | 15.0 |
| NC(N)=[C-]C([NH3+])CO | 70.6 | 67.6 |
| C=O.NCC=C(N)N | 101.9 | 22.4 |